Calculated reaction path (gas phase, electronic energies; ±0.6 kcal/mol)

C=C1C(P)=C(N(C)C)C1O → C=C=C(P)/C(=C/O)N(C)C (ring opening)

Start (Å)
C -0.911 -1.744 2.691
C -0.494 -0.995 1.670
C 0.157 -1.198 0.367
P 0.912 -2.716 -0.255
C -0.006 0.129 0.026
N 0.186 0.917 -1.045
C 0.178 2.357 -0.876
C 0.856 0.406 -2.220
C -0.602 0.500 1.379
O -1.868 1.117 1.412
H -1.396 -1.286 3.541
H -0.780 -2.816 2.694
H 0.030 -3.001 -1.324
H 1.887 -2.147 -1.103
H -0.483 2.621 -0.056
H -0.195 2.821 -1.788
H 1.181 2.745 -0.675
H 1.945 0.472 -2.129
H 0.545 0.985 -3.088
H 0.581 -0.633 -2.373
H 0.058 1.114 1.992
H -2.503 0.484 1.067

Saddle point (Å), 35.3 kcal/mol above the start
C -1.329 -2.135 2.326
C -0.500 -1.361 1.652
C 0.369 -1.090 0.620
P 1.781 -2.136 0.158
C 0.022 0.241 0.296
N -0.071 0.859 -0.935
C 0.413 2.228 -1.032
C 0.159 0.067 -2.126
C -0.568 0.784 1.463
O -1.533 1.744 1.410
H -1.740 -1.828 3.277
H -1.640 -3.094 1.928
H 1.232 -2.768 -0.984
H 2.485 -1.179 -0.603
H 0.132 2.785 -0.143
H -0.037 2.708 -1.900
H 1.502 2.263 -1.142
H 1.223 -0.060 -2.352
H -0.314 0.563 -2.974
H -0.287 -0.915 -1.997
H -0.026 0.807 2.393
H -1.994 1.648 0.569

Product (Å), 11.8 kcal/mol from the start
C -0.655 -2.688 2.259
C -0.102 -1.748 1.539
C 0.472 -0.812 0.817
P 2.248 -1.099 0.436
C -0.275 0.410 0.434
N -0.431 0.830 -0.925
C 0.641 1.678 -1.438
C -0.770 -0.247 -1.840
C -0.889 1.161 1.361
O -1.635 2.242 1.043
H -0.662 -2.629 3.338
H -1.119 -3.546 1.792
H 2.162 -1.016 -0.975
H 2.666 0.246 0.551
H 0.871 2.449 -0.705
H 0.303 2.159 -2.356
H 1.558 1.122 -1.662
H 0.055 -0.952 -1.996
H -1.041 0.180 -2.805
H -1.626 -0.796 -1.453
H -0.819 0.969 2.420
H -1.676 2.223 0.072

Bond lengths, start to saddle to product (Å; atoms in order): C2–C9 1.53, 2.15, 3.02


CC#CPC → CC1=P(C)=C1

Start (Å)
P -0.089 -0.813 -1.712
C -0.040 -2.316 -0.646
C 0.005 0.448 -0.481
C -0.045 1.354 0.323
C -0.085 2.451 1.285
H 1.276 -0.795 -2.068
H 0.053 -3.190 -1.288
H -0.983 -2.386 -0.108
H 0.780 -2.294 0.066
H 0.352 3.349 0.851
H -1.110 2.675 1.571
H 0.477 2.201 2.182

Saddle point (Å), 43.7 kcal/mol above the start
P 0.486 -0.129 -1.284
C -0.571 -1.566 -0.824
C 1.790 0.048 0.495
C 0.694 0.735 0.312
C -0.147 1.760 0.980
H 1.813 -0.688 -0.936
H -0.656 -2.242 -1.674
H -1.569 -1.210 -0.568
H -0.153 -2.095 0.029
H -0.261 2.634 0.341
H -1.142 1.366 1.186
H 0.306 2.065 1.920

Product (Å), 3.4 kcal/mol from the start
P 0.152 -0.011 -1.483
C -0.944 -1.441 -1.049
C 1.516 -0.114 -0.281
C 0.591 0.705 0.137
C 0.170 1.636 1.205
H 2.479 -0.534 -0.050
H -0.739 -2.273 -1.722
H -1.987 -1.152 -1.188
H -0.794 -1.766 -0.020
H -0.056 2.614 0.782
H -0.740 1.271 1.681
H 0.943 1.746 1.964

Bond lengths, start to saddle to product (Å; atoms in order): P1–H6 1.41, 1.48, 2.78; P1–C4 2.97, 1.83, 1.82; C3–H6 2.38, 1.61, 1.08


C=CN(C)NC(=O)CN → C/C=[N+](C)\N=C(/[O-])CN ([1,4] hydrogen shift)

Start (Å)
C 1.836 -1.751 0.907
C 0.533 -1.855 1.196
N -0.453 -0.918 0.934
C -1.805 -1.406 0.718
N -0.072 0.061 0.034
C -0.487 1.340 0.175
O -1.221 1.739 1.058
C 0.058 2.283 -0.890
N 0.703 1.594 -2.005
H 2.504 -2.540 1.209
H 2.256 -0.884 0.419
H 0.150 -2.728 1.709
H -1.914 -1.897 -0.255
H -2.487 -0.563 0.786
H -2.046 -2.112 1.508
H 0.489 -0.186 -0.771
H 0.791 2.908 -0.381
H -0.767 2.935 -1.180
H 0.047 1.431 -2.756
H 1.452 2.152 -2.385

Saddle point (Å), 36.4 kcal/mol above the start
C 1.588 -1.409 0.715
C 0.284 -1.749 1.149
N -0.685 -1.004 0.663
C -2.103 -1.209 0.832
N -0.232 -0.128 -0.302
C -0.317 1.189 0.035
O -0.877 1.619 1.037
C 0.280 2.129 -0.991
N 1.185 1.459 -1.918
H 2.337 -2.184 0.804
H 1.951 -0.427 1.010
H -0.008 -2.649 1.676
H -2.550 -1.362 -0.149
H -2.534 -0.326 1.297
H -2.260 -2.082 1.461
H 0.964 -0.721 -0.361
H 0.835 2.877 -0.429
H -0.561 2.646 -1.464
H 0.675 0.797 -2.488
H 1.595 2.137 -2.546

Product (Å), 7.2 kcal/mol from the start
C 1.696 -1.607 0.790
C 0.242 -1.766 1.020
N -0.615 -1.013 0.435
C -2.049 -1.106 0.695
N -0.223 -0.081 -0.501
C -0.252 1.157 0.037
O -0.557 1.438 1.204
C 0.102 2.251 -0.949
N 0.989 1.788 -2.012
H 2.239 -2.474 1.153
H 2.046 -0.718 1.316
H -0.156 -2.516 1.690
H -2.544 -1.307 -0.251
H -2.353 -0.140 1.087
H -2.245 -1.896 1.415
H 1.883 -1.440 -0.269
H 0.585 3.041 -0.379
H -0.854 2.649 -1.311
H 0.648 0.901 -2.361
H 0.981 2.444 -2.781

Bond lengths, start to saddle to product (Å; atoms in order): N5–H16 1.01, 1.34, 2.52; C1–H16 2.66, 1.42, 1.09